Easiest reactions found, calculated (gas phase, electronic energies; relative to separate molecules)

From C=C1[C@H](Cl)[C@@]2(C)N[C@@H]12

| product | barrier (kcal/mol) | reaction energy (kcal/mol) |
|---|---|---|
| C=C1[CH-][NH+]=C(C)C1Cl | 36 ± 2 | -8 ± 1 |
| C=C1C(Cl)=C(C)C1N | 67 ± 1 | -13 ± 1 |
| C[C@@]12[C@@H](Cl)[C@@]3(C)[C@@H]1N23 | 81 ± 1 | 10 ± 1 |
| C=C[C@H](Cl)[C@]1(C)C=N1 | 83 ± 2 | 4 ± 1 |

From C=CC(=C)OC.CCC1=CC(=O)NC1=O

| product | barrier (kcal/mol) | reaction energy (kcal/mol) |
|---|---|---|
| CCC1=CC2(CC(OC)=CCO2)NC1=O | 32 ± 1 | -12 ± 1 |
| C=C=C(CC1(CC)CC(=O)NC1=O)OC | 34 ± 1 | -8 ± 1 |
| CCC1=CC(=O)NC12CC=C(OC)CO2 | 41 ± 1 | -12 ± 1 |
| C=C(OC)[C@H]1C[C@@H]2C(=O)NC(=C2CC)O1 | 65 ± 1 | 54 ± 1 |
| C=C(OC)[C@H]1COC2=C[C@]1(CC)C(=O)N2 | 66 ± 1 | 55 ± 1 |

From C=CO.O=C1C=C([SiH3])C(=O)N1

| product | barrier (kcal/mol) | reaction energy (kcal/mol) |
|---|---|---|
| O=CC[C@H]1C(=O)NC(=O)[C@@H]1[SiH3] | 19 ± 1 | -33 ± 1 |
| O=CCC1(O)NC(=O)C=C1[SiH3] | 22 ± 1 | -12 ± 1 |
| CC(O)OC1=NC(=O)C=C1[SiH3] | 34 ± 1 | -6 ± 1 |
| C[C@H](O)[C@@H]1C(=O)NC(=O)C1=[SiH2] | 35 ± 1 | -11 ± 1 |
| C=CO[C@H]1C(=O)NC(=O)[C@@H]1[SiH3] | 50 ± 1 | -12 ± 1 |
| O=C1NC2=C([SiH3])[C@H]1C[C@@H](O)O2 | 57 ± 1 | 47 ± 1 |
| O=C1NC2=C[C@]1([SiH3])C[C@H](O)O2 | 63 ± 1 | 49 ± 1 |